Calculated relative energies of isomers, kcal/mol (gas phase, no zero-point energy; best shapes found)

isomer,energy
CCC(S)/C(Cl)=N/C(=O)F,0.0
C/C=C/C(S)(Cl)NC(=O)F,1.9 ± 0.7
CC[C@H]1OC(F)=N[C@]1(S)Cl,10.6 ± 0.7
CCCO/C(F)=N\C(=S)Cl,22.1 ± 0.7
CC[C@H]1OC(F)=[NH+][C@]1([S-])Cl,31.3 ± 0.7

---

isomer,energy
COC1=NC2(CS2)SCC1,0.0
COC1=NC(C=S)SCC1,2.1 ± 0.7
CO/C(CC=S)=N/C=C\S,19.1 ± 0.7
COC(CC=S)/N=C/C=S,32.9 ± 0.7
COC(=C/CS)/N=C\C=S,33.2 ± 0.7

---

isomer,energy
CC(=O)C1=C(C)CN=N1,0.0
C=NN1C(C)=C1C(C)=O,66.1 ± 0.6
C=NN1C(=C)/C1=C(/C)O,69.1 ± 0.6

---

isomer,energy
CC1=CC(C)C(=O)C1,0.0
CC1=CC(C)C(O)=C1,10.1 ± 0.3
C/C=C/C(C)=C\C=O,18.3 ± 0.3
C=C(C)/C=C(/C)C=O,20.4 ± 0.3
C/C=C\C(C)=C/C=O,20.9 ± 0.3
C=C1C[C@]2(O)[C@@H](C)[C@H]12,48.1 ± 0.3

---

isomer,energy
C/C=C(CC)\C(Cl)=C\CNC,0.0
C/C=C(CC)/C(Cl)=C\CNC,2.2 ± 0.8
CCC1=C(Cl)[C@H](CNC)[C@@H]1C,4.0 ± 0.8

---

isomer,energy
CCC1=CC[C@](N)(Cl)[C@@H]1C=O,0.0
C/C=C1/[C@H]2C[C@](N)(Cl)[C@@H]1CO2,9.7 ± 0.8
CCC1=CCOC1CC(=N)Cl,9.9 ± 0.8

---

isomer,energy
N[C@]1(N[C@@H](O)F)CO1,0.0
NC(O)(/C=N/O)CF,20.2 ± 0.6
N=C(CO)C(F)NO,28.4 ± 0.6
N[C@]1([C@H](F)NO)CO1,39.2 ± 0.6

---

isomer,energy
CS(=O)(=O)C1COCO1,0.0
C=C(OCO)S(C)(=O)=O,8.4 ± 0.6
CS(=O)(=O)/C=C\OCO,10.3 ± 0.6
CS(=O)(O)=CCOC=O,25.6 ± 0.7
C=S(=O)(O)C1COCO1,47.3 ± 0.7
CS(=O)(O)=C1COCO1,54.4 ± 0.7
CS1(=O)=COCOCO1,55.4 ± 0.6
CS1(=O)(O)C2COC1O2,69.2 ± 0.7

---

isomer,energy
CC/C(N)=C(/CN)CCO,0.0
CCC(=N)C(CN)CCO,0.2 ± 0.7
CC[C@]1(N)NC[C@H]1CCO,10.2 ± 0.7

---

isomer,energy
C=C1C(=O)SC(C)N1C,0.0
C=C1SC(=O)C(C)N1C,0.0
Cc1sc([O-])c(C)[n+]1C,2.4 ± 0.6
C=C([S-])/[N+](C)=C(/C)C=O,42.3 ± 0.6
C[C]SC(=O)/C(C)=N/C,66.7 ± 0.7
CC#COS/C(C)=N/C,73.2 ± 0.7